Calculated reactions, lowest barriers found (electronic energies, gas phase; from a machine-learned potential, ±0.7 kcal/mol)

{
  "reactant": "C=C(C)[C@H]1N[C@H]1C(F)(F)F",
  "reactions_kcal_mol": [
    {
      "product": "C=C(C)[CH-]/[NH+]=C\\C(F)(F)F",
      "barrier": 38.2,
      "reaction_energy": 12.5,
      "type": "ring opening"
    }
  ]
}